Computed activation energies (electronic energies, gas phase; closed-shell steps only; from a machine-learned potential)

O=C(CO)C1=NCCC1
→ C=CC(N=C)C(=O)CO: activation energy 352 ± 3 kJ/mol
→ C=N/C(=C\C)C(=O)CO: activation energy 356 ± 3 kJ/mol
→ C=C(/N=C\C)C(=O)CO: activation energy 376 ± 3 kJ/mol
→ OC/C(O)=C1/CCC=N1: activation energy 379 ± 3 kJ/mol  ([1,5] hydrogen shift)
→ C=O.O=CC1=NCCC1: activation energy 457 ± 3 kJ/mol  (loss of formaldehyde)

C#CC(=C)C(Cl)CO
→ C#CC(=C)/C=C/O.Cl: activation energy 252 ± 2 kJ/mol  (loss of hydrogen chloride)
→ C=C1OCC(Cl)C1=C: activation energy 253 ± 2 kJ/mol
→ C#C[C@@]1(C)[C@@H](Cl)[C@H]1O: activation energy 295 ± 9 kJ/mol
→ C=C=C1COCC1Cl: activation energy 302 ± 2 kJ/mol
→ CC1=C=COCC1Cl: activation energy 308 ± 2 kJ/mol
→ C#C[C@H]1COC[C@@H]1Cl: activation energy 308 ± 2 kJ/mol

CONC/C(O)=C/SC
→ CO.CS/C=C(\O)C=N: activation energy 250 ± 3 kJ/mol  (loss of methanol)
→ C.CONCC(=O)C=S: activation energy 273 ± 3 kJ/mol  (loss of methane)

CO[C@H]1N[C@@](C)(Br)[C@H]1C
→ CO[C@H]1[NH+]=C(C)[C@H]1C.[Br-]: activation energy 76 ± 3 kJ/mol  (dissociation)
→ CO.C[C@H]1C=N[C@@]1(C)Br: activation energy 247 ± 3 kJ/mol  (loss of methanol)

C[C@H](PN)[C@](F)(S)Cl
→ CC(PN)C(F)=S.Cl: activation energy 148 ± 2 kJ/mol  (loss of hydrogen chloride)
→ CC(PN)C(=S)Cl.F: activation energy 179 ± 2 kJ/mol  (loss of hydrogen fluoride)
→ C/C=C(\S)Cl.NPF: activation energy 219 ± 3 kJ/mol
→ C/C(PN)=C(\F)Cl.S: activation energy 296 ± 9 kJ/mol  (loss of hydrogen sulfide)
→ CCPN.FC(=S)Cl: activation energy 346 ± 2 kJ/mol

O=NC1(F)COCS1
→ O/N=C(/F)COC=S: activation energy 148 ± 3 kJ/mol
→ [O-][N+]1=C(F)COCS1: activation energy 180 ± 3 kJ/mol  ([1,2] shift of a group)
→ O=[N+]1COCC1(F)[S-]: activation energy 254 ± 2 kJ/mol  ([1,3] shift of a group)
→ C=O.FC1=NOCS1: activation energy 273 ± 3 kJ/mol  (loss of formaldehyde)
→ F.O=NC1=COCS1: activation energy 274 ± 2 kJ/mol  (loss of hydrogen fluoride)